Computed reactant, transition state and product (gas phase, no zero-point energy; machine-learned potential, ±0.5 kcal/mol)

C=COC(/C=C\F)C(=O)O → O=CCC(F)/C=C/C(=O)O ([3,3] sigmatropic shift)

17
reactant, positions in Å
C -0.0 -0.2 2.4
C 0.7 0.1 1.3
C 0.5 -0.5 -0.1
O -0.1 0.5 -1.0
C -1.4 0.7 -0.7
C -2.0 1.8 -1.3
F -1.0 -1.1 2.3
C 1.8 -0.9 -0.7
O 2.9 -0.5 -0.4
O 1.6 -1.8 -1.7
H 0.1 0.2 3.3
H 1.5 0.8 1.4
H -0.2 -1.4 0.0
H -1.9 0.1 -0.0
H -3.1 1.9 -1.1
H -1.5 2.4 -2.0
H 2.4 -1.9 -2.1

17
transition state, 26.8 kcal/mol above the reactant
C -0.6 0.4 1.7
C 0.6 0.2 1.0
C 0.6 -0.8 -0.0
O -0.4 -0.0 -1.4
C -1.5 0.4 -0.9
C -1.5 1.6 -0.1
F -1.5 -0.5 1.8
C 1.9 -1.0 -0.8
O 2.8 -0.2 -0.8
O 1.9 -2.1 -1.5
H -0.7 1.2 2.4
H 1.4 0.9 1.0
H 0.0 -1.7 0.1
H -2.4 -0.2 -0.9
H -2.5 1.9 0.3
H -0.7 2.3 -0.2
H 2.7 -2.1 -2.0

17
product, -24.3 kcal/mol relative to the reactant
C -0.8 0.7 1.0
C 0.5 0.2 0.5
C 0.8 -1.1 0.3
O -1.4 1.5 -2.4
C -1.7 1.0 -1.3
C -1.5 1.6 0.0
F -1.6 -0.4 1.3
C 2.2 -1.4 -0.2
O 3.0 -0.7 -0.5
O 2.3 -2.8 -0.3
H -0.7 1.2 2.0
H 1.3 1.0 0.3
H 0.1 -1.9 0.5
H -2.1 -0.0 -1.3
H -2.5 1.9 0.4
H -0.9 2.5 -0.1
H 3.2 -2.9 -0.7

Changing bonds at start, saddle and product (Å; atoms numbered as listed): C3–O4 1.43, 1.91, 4.36; C1–C6 4.62, 2.34, 1.52


C[C@@]12N[C@@H]1C2=O → CC(=N)C=C=O

11
reactant, positions in Å
C -0.4 -0.6 -1.2
C -0.2 -0.3 0.3
N -0.9 0.7 1.0
C 0.5 0.9 1.1
C 0.9 -0.5 1.2
O 1.8 -1.3 1.4
H -1.3 -1.2 -1.3
H -0.5 0.3 -1.7
H 0.5 -1.1 -1.5
H -1.3 1.4 0.3
H 1.1 1.7 0.7

11
transition state, 30.5 kcal/mol above the reactant
C -0.4 -0.6 -1.2
C -0.2 -0.0 0.2
N -1.0 0.7 0.9
C 1.0 0.9 0.8
C 1.0 -0.5 1.2
O 1.6 -1.5 1.5
H -1.2 -1.3 -1.2
H -0.6 0.2 -1.8
H 0.6 -1.0 -1.5
H -1.6 1.2 0.3
H 1.1 1.9 1.0

11
product, -49.3 kcal/mol relative to the reactant
C -0.4 -0.4 -1.0
C -0.3 0.6 0.1
N -1.0 1.6 0.2
C 0.6 0.3 1.2
C 1.4 -0.8 1.2
O 2.1 -1.7 1.2
H -0.6 -1.4 -0.6
H -1.1 -0.2 -1.8
H 0.6 -0.5 -1.5
H -1.6 1.7 -0.6
H 0.7 1.0 2.0

Bond lengths, start to saddle to product (Å; atoms in order): C2–C5 1.45, 1.58, 2.44; N3–C4 1.47, 2.04, 2.35


C=COC(/C=C\C=O)C(C)=O → C=CO/C(=C/C=C\O)C(C)=O ([1,5] hydrogen shift)

21
reactant, positions in Å
C -2.2 -1.2 0.3
C -0.9 -1.3 -0.1
C 0.2 -0.2 0.1
O 1.3 -0.9 0.4
C 2.4 -0.1 0.9
C 3.6 -0.6 1.2
C -2.8 -0.0 1.0
O -2.3 1.1 1.1
C 0.4 0.6 -1.2
C -0.8 1.4 -1.7
O 1.4 0.5 -1.8
H -2.8 -2.0 0.2
H -0.5 -2.2 -0.5
H -0.1 0.5 0.8
H 2.2 0.9 0.9
H 3.7 -1.7 1.1
H 4.3 0.0 1.5
H -3.8 -0.2 1.5
H -1.1 2.1 -0.9
H -0.5 1.9 -2.6
H -1.6 0.7 -2.0

21
transition state, 28.3 kcal/mol above the reactant
C -2.2 -1.1 0.1
C -0.8 -1.4 -0.1
C 0.2 -0.4 -0.1
O 1.4 -1.0 0.2
C 2.3 -0.1 0.9
C 3.5 -0.6 1.2
C -2.5 0.0 0.9
O -1.6 1.0 1.1
C 0.3 0.6 -1.2
C -0.9 1.3 -1.8
O 1.4 1.0 -1.6
H -2.9 -1.9 0.1
H -0.5 -2.4 -0.1
H -0.5 0.5 0.8
H 2.0 0.9 1.0
H 3.8 -1.6 1.1
H 4.2 0.1 1.7
H -3.4 0.1 1.5
H -1.3 2.1 -1.1
H -0.7 1.6 -2.7
H -1.8 0.6 -1.8

21
product, 5.7 kcal/mol relative to the reactant
C -2.1 -0.8 0.4
C -0.7 -1.2 0.4
C 0.3 -0.6 -0.2
O 1.5 -1.2 -0.1
C 2.5 -0.4 0.5
C 3.7 -1.0 0.8
C -2.6 0.3 1.0
O -1.9 1.3 1.4
C 0.3 0.6 -1.2
C -1.0 1.1 -1.7
O 1.3 1.1 -1.6
H -2.9 -1.6 0.2
H -0.4 -2.1 0.9
H -0.9 1.1 1.4
H 2.3 0.6 0.7
H 3.9 -2.0 0.5
H 4.5 -0.4 1.2
H -3.7 0.5 1.1
H -1.5 1.8 -1.0
H -0.8 1.7 -2.6
H -1.7 0.3 -2.0

Changing bonds at start, saddle and product (Å; atoms numbered as listed): C3–H14 1.09, 1.41, 2.65; O8–H14 2.28, 1.23, 0.96